Calculated barriers (gas phase, electronic energies; relative to separate molecules; ±1.5 kJ/mol)

reactant: C[C@@H](N)[C@H]1C[NH:1][CH2:2][O:3]P1C
product: C[C@@H](N)[C@@H](C[N:1]=[CH2:2])P(C)[OH:3]
bonds: broken N1–H4, C2–O3; formed O3–H4
barrier: 186 kJ/mol

reactant: C[C@@H](N)[C@@H:1]1P(C)OC[NH:3][CH2:2]1
product: CC(N)[CH2:1]P(C)OC[N:3]=[CH2:2]
bonds: broken C1–C2, N3–H4; formed C1–H4
barrier: 468 kJ/mol

reactant: COC(C=[CH2:4])=[CH2:3].O=[C:1]=[O:2]
product: COC1=C[CH2:4][O:2][C:1](=O)[CH2:3]1
bonds: formed C1–C3, O2–C4
barrier: 167 kJ/mol

reactant: C=[CH:4]C(OC)=[CH2:3].O=[C:1]=[O:2]
product: C=[C:4]=C(OC)[CH2:3][C:1](=O)[OH:2]
bonds: broken C4–H5; formed C1–C3, O2–H5
barrier: 220 kJ/mol

reactant: C=C(OC)[CH:3]=[CH2:4].O=[C:1]=[O:2]
product: C=C(OC)[CH:3]1[C:1](=O)[O:2][CH2:4]1
bonds: formed C1–C3, O2–C4
barrier: 236 kJ/mol